Partners for CSC1=CCC1: lowest computed barriers found (electronic energies, gas phase; relative to separate molecules; closed-shell steps only; ±0.03 eV)

barrier and reaction energy in eV
2-methoxybutadiene → C=C(OC)[C@@H](C)[C@@H]1CC=C1SC   1.50   -1.08
acetic acid → CSC1(OC(C)=O)CCC1   1.20   -0.72
pyridine → CS[C@@]12CC[C@@H]1[C@H]1C=C[C@@H]2C=N1   1.30   -0.32
hydroxyborane → CS[C@@H]1CC[C@H]1BO   0.66   -1.41
1-methoxybutadiene → CO/C=C\[C@@H](C)[C@@]1(SC)C=CC1   1.65   -0.76
hydrazine → CSC1(NN)CCC1   2.02   -1.12